Isomers, calculated energies in kcal/mol (gas phase, no zero-point energy; best shapes found)

| isomer | energy |
|---|---|
| OC1C=N1 | 0.0 |
| [O-][N+]1=CC1 | 50.0 ± 0.3 |
| ON1C=C1 | 56.3 ± 0.3 |

| isomer | energy |
|---|---|
| C[C@H]1N[SiH2]C(=N)[C@@]1(C)O | 0.0 |
| CCN[SiH2]C(=N)C(C)=O | 4.5 ± 0.6 |
| C=CC(C)(O)C(=N)[SiH2]N | 8.9 ± 0.6 |
| C[C@H]1N[SiH2][C@@]2(N)O[C@@]12C | 9.9 ± 0.6 |
| C=C(O)C(C)N[SiH2]C=N | 15.3 ± 0.6 |
| C[C@H]1N2[SiH2][C@@]2(N)[C@@]1(C)O | 46.2 ± 0.7 |